Calculated start, saddle point and product (gas phase, electronic energies; ±0.7 kcal/mol)

C=C(C)CC(F)C(F)(F)F → C=C(C)/C=C/C(F)(F)F.F (loss of hydrogen fluoride)

18
reactant, positions in Å
C 0.52 -0.37 -0.23
C -0.71 -0.88 0.50
F -1.84 -0.67 -0.26
C 0.61 1.13 -0.26
C -0.39 1.87 -1.09
C 1.57 1.76 0.43
C -0.63 -2.37 0.78
F -0.42 -3.08 -0.33
F -1.76 -2.82 1.33
F 0.37 -2.63 1.62
H 1.40 -0.78 0.27
H 0.49 -0.77 -1.24
H -0.84 -0.38 1.46
H -0.18 2.94 -1.09
H -0.37 1.51 -2.12
H -1.40 1.72 -0.72
H 2.29 1.21 1.02
H 1.65 2.84 0.42

18
transition state, 64 kcal/mol above the reactant
C 0.53 -0.33 -0.12
C -0.69 -0.88 0.32
F -1.34 -1.22 -1.41
C 0.76 1.13 -0.14
C -0.43 2.03 -0.25
C 2.01 1.60 -0.10
C -0.75 -2.30 0.82
F 0.09 -3.11 0.18
F -1.97 -2.81 0.75
F -0.39 -2.28 2.11
H 1.39 -0.98 -0.07
H -0.16 -0.70 -1.19
H -1.54 -0.28 0.59
H -0.12 3.06 -0.36
H -1.04 1.76 -1.12
H -1.07 1.96 0.63
H 2.86 0.93 -0.02
H 2.21 2.66 -0.14

18
product, 4 kcal/mol relative to the reactant
C 0.62 -0.34 0.22
C -0.51 -0.86 0.72
F -1.42 -0.42 -2.34
C 0.78 1.06 -0.16
C -0.38 2.00 0.01
C 1.96 1.45 -0.65
C -0.63 -2.30 1.11
F 0.51 -2.98 0.94
F -1.58 -2.92 0.40
F -0.98 -2.42 2.40
H 1.48 -0.98 0.09
H -0.98 -0.74 -1.60
H -1.40 -0.28 0.89
H -0.10 3.00 -0.31
H -1.23 1.67 -0.59
H -0.69 2.04 1.05
H 2.78 0.76 -0.77
H 2.13 2.48 -0.95

Bond lengths, start to saddle to product (Å; atoms in order): C1-H12 1.09, 1.33, 2.45; C2-F3 1.38, 1.87, 3.23; F3-H12 2.54, 1.31, 0.92